Calculated reactions and barriers (gas phase, electronic energies; from a machine-learned potential, ±0.5 kcal/mol)

CC([C@H:3]1C[C@H:2]1[BH2:1])=[S:4]>>C/C(=[CH:3]\C[CH:2]=[BH:1])[SH:4]
broken B1–H5, C2–C3; formed S4–H5
reaction energy 17.7 kcal/mol   Ea = 50.1 kcal/mol

B[C@@H]1C[C@@H:1]1C(C)=[S:2]>>BC1C/[C:1]1=C(\C)[SH:2]
broken C1–H3; formed S2–H3
reaction energy 11.3 kcal/mol   Ea = 61.1 kcal/mol

B[C@@H:1]1[CH2:2][C@@H:3]1C(C)=S>>B/[CH:1]=[C:3](/C(C)=S)[CH3:2]
broken C1–C2, C3–H4; formed C2–H4
reaction energy -8.4 kcal/mol   Ea = 63.5 kcal/mol